Calculated reaction energies (gas phase, no zero-point energy; ±2 kcal/mol)

Reactions of C=C(NO)C(=O)/C(N)=C(/C)F

| product | reaction energy (kcal/mol) | kind |
|---|---|---|
| C=C(N[O-])C(=O)C(=[NH2+])C(C)F | 21 | [1,6] hydrogen shift |